Computed barriers and reaction energies (gas phase, no zero-point energy; reactants and products apart; from a machine-learned potential, ±0.03 eV)

C=C=[C:1]=C(Br)[C:2](C)(C)[O:3][CH3:4] → C=C=[CH:1]C(Br)=[C:2](C)C.[O:3]=[CH2:4] (loss of formaldehyde): broken C2–O3, C4–H5; formed C1–H5; barrier 2.00 eV, reaction energy 0.09 eV

COC(C)(C)[C:2](=C=C=[CH2:1])[Br:3] → COC(C)(C)[C:2]#CC#[CH:1].[BrH:3] (loss of hydrogen bromide): broken C1–H4, C2–Br3; formed Br3–H4; barrier 2.43 eV, reaction energy 0.97 eV

C=[C:1]=C=[C:2](Br)[C:3](C)(OC)[CH3:4] → C=[CH:1]C#[C:2]Br.CO[C:3](C)=[CH2:4] (fragmentation): broken C2–C3, C4–H5; formed C1–H5; barrier 2.67 eV, reaction energy 0.89 eV

C=C=C=C(Br)[C:1](C)([CH3:2])[O:3]C → C=C=C=C(Br)[C:1](C)=[CH2:2].C[OH:3] (loss of methanol): broken C1–O3, C2–H4; formed O3–H4; barrier 2.92 eV, reaction energy 0.66 eV

Cl[C@@:3]1([CH3:4])CC[C@H:2]1C=[CH2:1] → Cl[C:3](CC/[CH:2]=C/[CH3:1])=[CH2:4] (rearrangement): broken C2–C3, C4–H5; formed C1–H5; barrier 2.35 eV, reaction energy -0.09 eV

CC/N=C1\CC[C:1](C)([OH:2])[O:3]1 → CC/N=C(\CC[C:1](C)=[O:2])[OH:3] (rearrangement): broken C1–O3, O2–H4; formed O3–H4; barrier 2.10 eV, reaction energy 0.08 eV

CC/N=C1\CC[C:1]([CH3:2])([OH:3])O1 → CC/N=C1\CC[C:1](=[O:3])O1.[CH4:2] (loss of methane): broken C1–C2, O3–H4; formed C2–H4; barrier 3.78 eV, reaction energy 0.17 eV

CC(=O)N/C=C/[CH:1]=[O:2].N[OH:3] → CC(=O)N/C=C/[CH:1]([OH:2])[O:3]N (addition): broken O3–H4; formed C1–O3, O2–H4; barrier 1.71 eV, reaction energy -0.37 eV

CC(=O)N/[CH:1]=[CH:2]/C=O.O[NH2:3] → CC(=O)N[CH:1]([CH2:2]C=O)[NH:3]O (addition): broken N3–H4; formed C1–N3, C2–H4; barrier 1.77 eV, reaction energy -0.72 eV

CC(=O)N/[CH:1]=[CH:2]/C=O.N[OH:3] → CC(=O)N[CH:1]([CH2:2]C=O)[O:3]N (addition): broken O3–H4; formed C1–O3, C2–H4; barrier 1.89 eV, reaction energy -0.56 eV

N[OH:3].O=C/C=C/N[C:1](=O)[CH3:2] → N[O:3][C:1](=O)N/C=C/C=O.[CH4:2] (exchange): broken C1–C2, O3–H4; formed C1–O3, C2–H4; barrier 3.47 eV, reaction energy -0.32 eV